Isomers, calculated energies in kcal/mol (gas phase, electronic energies; best shapes found; from a machine-learned potential, ±0.6 kcal/mol)

CC(C)COC(=O)Br < C[C@@H]1CO[C@](O)(Br)C1 < CC(CO)CC(=O)Br < C[C@@H]1CO[C@H](O)[C@@H]1Br
0.0, 3.5, 4.2, 8.8

---

C=C1C[C@@H](O)CC[C@]1(C)OC < C=C(C)C(C)(CCC=O)OC < C=C(CC=O)C(C)(CC)OC
0.0, 13.1, 14.7

---

O=C=NC(=O)N1CCC1 < O=C=NC(=O)C1CCN1 < O=C=N[C@@]1(O)[C@H]2CCN21
0.0, 10.8, 38.6

---

C=C(BC)C#CCC < CBC1(C#CC)CC1 < C=C=C=C(BC)CC
0.0, 5.6, 8.9